Calculated reaction energies (gas phase, no zero-point energy; products apart; closed-shell steps only; from a machine-learned potential, ±3 kJ/mol)

From COCOO/C(C)=C(/F)S
- CC(=O)C(F)S.COC=O: ΔE = -327 kJ/mol

From C=C1CCC2(C)CC2=N1
- C=C1N=C2CCC1(C)C2: ΔE = 46 kJ/mol  ([1,5] shift of a group)
- C[C@]12C[C@@H]3CC3=N[C@@H]1C2: ΔE = 207 kJ/mol

From C=NOC=C=C(C)CC
- C=C.C=NOCC#CC: ΔE = 114 kJ/mol  (loss of ethylene)
- C=C(CC)C1=CONC1: ΔE = -99 kJ/mol

From N[C@H]1[C@@H]2C=N[C@H]12
- NC1C=CN=C1: ΔE = -176 kJ/mol  (ring opening)
- N/C=C1\C=NC1: ΔE = -92 kJ/mol
- N=CC1CC=N1: ΔE = -99 kJ/mol
- N=CC1C=NC1: ΔE = -92 kJ/mol